Lowest calculated barriers found (electronic energies, gas phase; relative to separate molecules; products apart, ions in contact; closed-shell steps only)

C1SCN2CC12.O=C(O)OCO

| product | barrier (kcal/mol) | reaction energy (kcal/mol) |
|---|---|---|
| C1SC[NH+]2CC12.C=O.O=C([O-])O | 14.6 ± 0.9 | 13.7 ± 0.8 |

O=C(O)[C@@H]1C=CC2=CC=C[C@H]21

| product | barrier (kcal/mol) | reaction energy (kcal/mol) |
|---|---|---|
| O=C(O)C1C=CC2=C1CC=C2 | 27.9 ± 0.5 | -1.6 ± 0.4 |
| O=C(O)[C@@H]1C=C[C@H]2C=CC=C21 | 30.5 ± 0.5 | 4.7 ± 0.4 |
| O=C(O)C1=CC=C2CC=CC21 | 67.6 ± 0.5 | -1.3 ± 0.4 |
| C1=CC2CC=CC2=C1.O=C=O | 77.2 ± 0.5 | -4.3 ± 0.4 |

FC(F)[C@@H]1C=CC2=CC=C[C@@H]21

| product | barrier (kcal/mol) | reaction energy (kcal/mol) |
|---|---|---|
| FC(F)[C@@H]1C=C[C@@H]2C=CC=C21 | 29.8 ± 0.8 | 3.7 ± 0.8 |
| FC(F)C1CC=C2C=CC=C21 | 82.6 ± 0.8 | -5.4 ± 0.8 |
| FC(F)[C@]12C=C[C@@H]3C=C[C@H]1[C@@H]32 | 111.1 ± 0.8 | 12.4 ± 0.8 |

CCC(C)(C)CCP

| product | barrier (kcal/mol) | reaction energy (kcal/mol) |
|---|---|---|
| C=P.CCC(C)(C)C | 88.9 ± 2.1 | 23.4 ± 0.6 |

Fc1ccc([C@@H]2C=CC3=CC=C[C@H]32)cc1

| product | barrier (kcal/mol) | reaction energy (kcal/mol) |
|---|---|---|
| Fc1ccc([C@@H]2C=C[C@H]3C=CC=C32)cc1 | 30.1 ± 1.1 | 4.7 ± 1.1 |

OCC(Br)B(O)O

| product | barrier (kcal/mol) | reaction energy (kcal/mol) |
|---|---|---|
| C=CBr.OB(O)O | 40.0 ± 0.5 | 3.2 ± 0.5 |
| Br.O/C=C/B(O)O | 58.9 ± 0.5 | 15.5 ± 0.5 |
| OB(O)C(O)CBr | 61.6 ± 0.5 | 3.0 ± 0.5 |
| C=C(Br)B(O)O.O | 69.0 ± 0.5 | 12.8 ± 0.5 |
| O=BO.OCCBr | 75.9 ± 0.5 | 29.0 ± 0.5 |
| C=O.OB(O)CBr | 100.7 ± 0.5 | 22.0 ± 0.5 |